Computed reactions, easiest found (electronic energies, gas phase; products apart; closed-shell steps only; machine-learned potential, ±0.6 kcal/mol)

Reactions of C/N=C(/N)[O-]

| product | reaction energy (kcal/mol) | barrier (kcal/mol) | kind |
|---|---|---|---|
| CNC(=N)[O-] | 0.7 | 39.2 | [1,3] hydrogen shift |
| C/N=C(/[NH-])O | 16.9 | 40.5 | [1,3] hydrogen shift |

Reactions of C=N[C@@H](PC)[C@H](C)O

| product | reaction energy (kcal/mol) | barrier (kcal/mol) | kind |
|---|---|---|---|
| C/N=C/C(C)O.C=P | 24.0 | 46.4 |  |
| C/N=C/PC.CC=O | 13.1 | 48.8 | loss of acetaldehyde |
| C.C=NC(C=O)PC | 11.6 | 92.3 | loss of methane |

Reactions of C=NN(CC)CC(C)S

| product | reaction energy (kcal/mol) | barrier (kcal/mol) | kind |
|---|---|---|---|
| CC/[N+](CC(C)[S-])=N\C | 30.1 | 42.5 | [1,6] hydrogen shift |
| C/N=N/CC(C)S.C=C | 21.0 | 56.3 | loss of ethylene |
| C=C(C)S.C=NNCC | 18.4 | 69.0 |  |
| C=CCN(CC)N=C.S | 25.2 | 73.5 | loss of hydrogen sulfide |
| C=NN(C)CC.CC=S | 23.4 | 75.3 |  |
| C=C.C=NNCC(C)S | 22.3 | 78.4 | loss of ethylene |

Reactions of C/N=C(\Cl)C(O)O[SiH3]

| product | reaction energy (kcal/mol) | barrier (kcal/mol) | kind |
|---|---|---|---|
| CN1[SiH2]O[C@@H](O)[C@@H]1Cl | -30.5 | 46.3 |  |
| C/N=C/C(O)O[SiH2]Cl | -36.6 | 48.8 |  |
| C/N=C(\Cl)C=O.O[SiH3] | 12.9 | 49.7 |  |
| CN/C(Cl)=C(/O)O[SiH3] | 10.1 | 73.2 | [1,3] hydrogen shift |
| CN/C(Cl)=C(\O)O[SiH3] | 6.5 | 75.2 | [1,3] hydrogen shift |
| C=N/C(Cl)=C/O.O[SiH3] | 19.3 | 87.7 |  |